Loss of hydrogen chloride, calculated reaction energy (gas phase, no zero-point energy; products apart; closed-shell steps only; machine-learned potential, ±0.6 kcal/mol)

reaction energy in kcal/mol
CNCC(C)(N)Cl>>C=C(N)CNC.Cl  22.1
ClC1COCNN1>>C1=NNCOC1.Cl  14.0
COC(C)(Cl)C(N)(N)ONS>>C=C(OC)C(N)(N)ONS.Cl  20.8
CC(=O)C/C=C\CCl>>C=C/C=C\C(C)=O.Cl  13.0
C[C@@]1(Cl)C[C@@H]1C(=S)Cl>>CC1(Cl)CC1=C=S.Cl  29.8
COC/C=C\CCl>>C=C/C=C/OC.Cl  8.1
ClC/C=C\Cc1ccccc1>>C=C/C=C\c1ccccc1.Cl  12.7
C/N=C(/F)SCl>>C=NC(F)=S.Cl  7.5
CC/C=C/CCl>>C=C/C=C/C.Cl  13.9
O=C(O)C/C=C/CCl>>C=C/C=C/C(=O)O.Cl  12.3
OC/C=C/CCl>>C=C/C=C/O.Cl  10.3
FC(F)(F)O/C=C/CCl>>C=C=COC(F)(F)F.Cl  33.0
C=C(Cl)C1(SCC)CN1>>C#CC1(SCC)CN1.Cl  30.7
C[Si](C)(C)/C=C/CCl>>C=C=C[Si](C)(C)C.Cl  25.2
N#CC/C=C/CCl>>C=C=CCC#N.Cl  29.8